Computed reactions, easiest found (gas phase, no zero-point energy; products apart; ±0.6 kcal/mol)

Start: C=C(N)OC1(P)[BH2-][SH+]1

| product | barrier (kcal/mol) | reaction energy (kcal/mol) | kind |
|---|---|---|---|
| CC(=[NH2+])OC1(P)[BH2-]S1 | 13.6 | -14.9 | [1,5] hydrogen shift |
| C=C(N)OC(=P)[BH2-][SH2+] | 29.8 | 7.7 |  |
| CC(N)=O.P=C1[BH2-][SH+]1 | 30.6 | -9.5 |  |
| C=C(N)O.PC1=[S+][BH2-]1 | 35.1 | 9.7 |  |